Calculated start, saddle point and product (gas phase, no zero-point energy; machine-learned potential, ±0.6 kcal/mol)

O=C1NNCNC1O → NCNNC(=O)C=O

Reactant (Å):
O 0.96 -0.54 2.39
C 0.35 -0.23 1.39
N -0.84 -0.77 1.02
N -1.40 -0.49 -0.23
C -0.40 -0.60 -1.27
N 0.81 0.21 -0.99
C 0.87 0.75 0.35
O 0.07 1.92 0.44
H -1.22 -1.55 1.53
H -1.74 0.47 -0.20
H -0.86 -0.27 -2.19
H -0.13 -1.66 -1.37
H 1.65 -0.31 -1.19
H 1.91 0.96 0.59
H 0.33 2.48 -0.30

Transition state (Å), 39 kcal/mol above it:
O 0.91 -0.70 2.44
C 0.34 -0.30 1.45
N -0.88 -0.75 1.05
N -1.42 -0.39 -0.20
C -0.42 -0.51 -1.22
N 0.70 0.43 -0.97
C 0.93 0.77 0.53
O 0.26 1.95 0.51
H -1.34 -1.49 1.54
H -1.72 0.58 -0.13
H -0.85 -0.28 -2.19
H -0.05 -1.54 -1.21
H 1.54 0.22 -1.51
H 2.01 0.81 0.72
H 0.34 1.56 -0.82

Product (Å), at 8 kcal/mol:
O 1.08 -0.76 2.45
C 0.43 -0.21 1.58
N -0.68 -0.75 1.02
N -1.34 -0.27 -0.12
C -0.57 -0.48 -1.33
N 0.76 0.10 -1.30
C 0.80 1.21 1.19
O 0.00 2.08 0.94
H -0.96 -1.67 1.34
H -1.54 0.71 0.03
H -1.20 -0.08 -2.14
H -0.47 -1.55 -1.48
H 1.40 -0.41 -1.88
H 1.88 1.40 1.28
H 0.76 1.06 -1.60

Bond lengths, start to saddle to product (Å; atoms in order): N6–C7 1.45, 1.56, 2.72; O8–H15 0.96, 1.39, 2.84; N6–H15 2.42, 1.19, 1.01